Calculated relative energies of isomers, kJ/mol (electronic energies, gas phase; best shapes found; machine-learned potential)

| isomer | energy |
|---|---|
| CCC/C=C/[Si](C)(C)Cl | 0 |
| C=CCCC[Si](C)(C)Cl | 12 ± 3 |
| C[Si](C)(Cl)CC1CCC1 | 23 ± 3 |

| isomer | energy |
|---|---|
| C=C(C=C=CNC)CC | 0 |
| CC/C(C)=C/C#CNC | 8 ± 3 |
| CC/C(C)=C/C1=CN1C | 143 ± 3 |

| isomer | energy |
|---|---|
| C[C@@H]1CC[C@]2(C)C(=O)C[C@H]12 | 0 |
| CC1=C(CC=O)C(C)CC1 | 7 ± 2 |
| C=C1CC[C@@H](C)[C@H]1CC=O | 31 ± 2 |
| C[C@@H]1CC[C@]2(C)C(O)=C[C@H]12 | 58 ± 2 |

| isomer | energy |
|---|---|
| C[C@H]1[C@H](C)[C@](N)(O)[C@@H]2CN21 | 0 |
| C[C@H]1[C@H](C)[C@@]2(N)CCN1O2 | 28 ± 3 |
| C[C@@H]1C(N)=CCN(O)[C@H]1C | 63 ± 3 |
| C[C@@H]1C(=[NH2+])CCN([O-])[C@H]1C | 200 ± 9 |

| isomer | energy |
|---|---|
| C/C=C(\C)C(C)CC | 0 |
| CC/C(C)=C(\C)CC | 3 ± 1 |
| CC/C(C)=C(/C)CC | 3 ± 1 |
| C/C=C(/C)C(C)CC | 9 ± 1 |
| CC(C)[C@]1(C)C[C@H]1C | 26 ± 1 |
| CCC1(C)[C@@H](C)[C@@H]1C | 29 ± 1 |

| isomer | energy |
|---|---|
| C=C1CCC(Cl)C1 | 0 |
| C=C(C)CC(=C)Cl | 64 ± 2 |
| C=C1CCC1(C)Cl | 78 ± 2 |
| C[C@@]12CC[C@]1(Cl)C2 | 111 ± 2 |
| C=C1CC1(Cl)CC | 144 ± 2 |
| CC1(Cl)CC12CC2 | 150 ± 2 |